Partners for CC(Br)C(N)=O: lowest computed barriers found (electronic energies, gas phase; reactants and products apart; closed-shell steps only; ±0.7 kcal/mol)

| partner | products | barrier (kcal/mol) | reaction energy (kcal/mol) |
|---|---|---|---|
| boron trifluoride | CC(Br)(B(F)F)C(N)=O.F | 68.0 | 32.3 |
| nitric acid | C[C@H](Br)[C@](N)(O)O[N+](=O)[O-] | 7.0 | 3.1 |
| methyl hydroperoxide | COO[C@](N)(O)[C@@H](C)Br | 31.3 | -2.7 |
| formic acid | CC(Br)C(=N)OC(O)O | 21.1 | 10.4 |
| methanol | CO[C@](N)(O)[C@@H](C)Br | 34.7 | -0.1 |
| 1-methoxybutadiene | C=CCC(OC)O/C(N)=C(\C)Br | 42.4 | 9.2 |